Calculated reactions, lowest barriers found (gas phase, electronic energies; reactants and products apart; closed-shell steps only)

From CC(C)(C)CC=N.P
* CC(C)(C)CCNP, activation energy 248 ± 2 kJ/mol, ΔE -80 ± 2 kJ/mol
* CC(C)(C)C/C=N\P.[H][H], activation energy 309 ± 2 kJ/mol, ΔE 45 ± 2 kJ/mol

---

From N=CCC(F)F.O=CO
* NC(CC(F)F)OC=O, activation energy 24 ± 3 kJ/mol, ΔE -75 ± 3 kJ/mol
* OC(O)/N=C/CC(F)F, activation energy 170 ± 3 kJ/mol, ΔE -5 ± 3 kJ/mol
* F.N=CCC(F)OC=O, activation energy 251 ± 3 kJ/mol, ΔE 8 ± 3 kJ/mol

---

From N=CCCO.NN
* NNC(N)CCO, activation energy 165 ± 2 kJ/mol, ΔE -72 ± 2 kJ/mol

---

From C=P.COCC(C)=N
* CO/C=C(\C)NPC, activation energy 88 ± 2 kJ/mol, ΔE -119 ± 2 kJ/mol
* C=C(COC)NPC, activation energy 90 ± 2 kJ/mol, ΔE -125 ± 2 kJ/mol
* C=PNC(C)COC, activation energy 149 ± 3 kJ/mol, ΔE -119 ± 2 kJ/mol
* C=PC(C)(N)COC, activation energy 153 ± 2 kJ/mol, ΔE -76 ± 2 kJ/mol

---

From CC=N.[SiH4]
* C/C=N/[SiH3].[H][H], activation energy 180 ± 1 kJ/mol, ΔE -18 ± 1 kJ/mol
* C/C=N\[SiH3].[H][H], activation energy 186 ± 1 kJ/mol, ΔE -6 ± 1 kJ/mol
* CCN[SiH3], activation energy 189 ± 1 kJ/mol, ΔE -148 ± 1 kJ/mol
* CC(N)[SiH3], activation energy 205 ± 1 kJ/mol, ΔE -85 ± 1 kJ/mol
* N=CC[SiH3].[H][H], activation energy 330 ± 1 kJ/mol, ΔE 23 ± 1 kJ/mol
* CC(=N)[SiH3].[H][H], activation energy 336 ± 1 kJ/mol, ΔE 34 ± 1 kJ/mol

---

From CP(C)C(=N)CCC#N
* CP(C)C1=NC(=N)CC1, activation energy 265 ± 3 kJ/mol, ΔE -21 ± 3 kJ/mol
* C=C=NNC(=C)P(C)C, activation energy 314 ± 3 kJ/mol, ΔE 237 ± 3 kJ/mol
* CP(C)[C@@]1(N)C[C@H]1C#N, activation energy 360 ± 9 kJ/mol, ΔE 49 ± 3 kJ/mol
* CP(C)/C(N)=C\CC#N, activation energy 375 ± 3 kJ/mol, ΔE 18 ± 3 kJ/mol
* CP(C)C(=N)CC1C=N1, activation energy 377 ± 3 kJ/mol, ΔE 192 ± 3 kJ/mol
* CP(C)C(=N)CC=C=N, activation energy 399 ± 3 kJ/mol, ΔE 117 ± 3 kJ/mol
* CCC#N.CP(C)C#N, activation energy 416 ± 3 kJ/mol, ΔE 11 ± 3 kJ/mol
* [C-]#[N+]C(C)C(=N)P(C)C, activation energy 478 ± 3 kJ/mol, ΔE 102 ± 3 kJ/mol

---

From CN(C)C.N=CCO
* NCCO.[CH]N(C)C, activation energy 246 ± 2 kJ/mol, ΔE 147 ± 2 kJ/mol
* CNC.COCC=N, activation energy 346 ± 2 kJ/mol, ΔE 39 ± 2 kJ/mol
* CN(C)CC(=N)CO.[H][H], activation energy 456 ± 3 kJ/mol, ΔE 27 ± 2 kJ/mol

---

From N=CCC1CC1
* N/C=C/C1CC1, activation energy 283 ± 2 kJ/mol, ΔE 7 ± 2 kJ/mol
* C=CCCC=N, activation energy 296 ± 9 kJ/mol, ΔE -25 ± 2 kJ/mol
* C/C=C/CC=N, activation energy 299 ± 9 kJ/mol, ΔE -33 ± 2 kJ/mol
* C1=CC1.C=CN, activation energy 316 ± 2 kJ/mol, ΔE 221 ± 2 kJ/mol
* C#N.CC1CC1, activation energy 426 ± 2 kJ/mol, ΔE 35 ± 2 kJ/mol

---

From CC(=O)OC(=N)Cc1ccc(F)cc1
* C=C=O.NC(=O)Cc1ccc(F)cc1, activation energy 159 ± 4 kJ/mol, ΔE 75 ± 4 kJ/mol
* C[C@@]12OC(=N)CC3=C[C@@H]1C(F)=C[C@H]3O2, activation energy 331 ± 4 kJ/mol, ΔE 278 ± 4 kJ/mol
* C=C1OC(=N)C[C@@H]2C=CC(F)=C[C@H]2O1, activation energy 353 ± 4 kJ/mol, ΔE 230 ± 4 kJ/mol
* CC(=O)OC#N.Cc1ccc(F)cc1, activation energy 434 ± 4 kJ/mol, ΔE 113 ± 4 kJ/mol

---

From CC(O)([SiH3])C(N)=C=N
* CC(O)([SiH3])C(=N)C=N, activation energy 195 ± 2 kJ/mol, ΔE -73 ± 2 kJ/mol
* C=C(O)[SiH3].NC#CN, activation energy 256 ± 2 kJ/mol, ΔE 137 ± 2 kJ/mol
* C[C@@](O)([SiH3])[C@]1(N)C=N1, activation energy 267 ± 2 kJ/mol, ΔE 42 ± 2 kJ/mol
* C[C@@](O)([SiH3])[C@@]1(N)C=N1, activation energy 274 ± 2 kJ/mol, ΔE 37 ± 2 kJ/mol
* CC(=[SiH2])C(N)=C=N.O, activation energy 275 ± 2 kJ/mol, ΔE 102 ± 2 kJ/mol
* CC(=O)[SiH3].N=C=CN, activation energy 285 ± 2 kJ/mol, ΔE 76 ± 2 kJ/mol

---

From C=P.CC(=N)[Si](C)(C)C
* C=C(NPC)[Si](C)(C)C, activation energy 92 ± 3 kJ/mol, ΔE -138 ± 3 kJ/mol
* CP/N=C(/C)[Si](C)(C)C, activation energy 102 ± 3 kJ/mol, ΔE -124 ± 3 kJ/mol
* CC1([Si](C)(C)C)CPN1, activation energy 110 ± 3 kJ/mol, ΔE -108 ± 3 kJ/mol
* C=PC(C)(N)[Si](C)(C)C, activation energy 247 ± 3 kJ/mol, ΔE -89 ± 3 kJ/mol

---

From O=c1cc(C2CC2)oc2ccccc12
* C=C(C)c1cc(=O)c2ccccc2o1, activation energy 306 ± 9 kJ/mol, ΔE -42 ± 2 kJ/mol